Isomers, calculated energies in kcal/mol (electronic energies, gas phase; best shapes found; ±0.6 kcal/mol)

| isomer | energy |
|---|---|
| C=CS[C@@H](C)[Si@H](C)F | 0.0 |
| C=C(F)S[SiH](C)CC | 28.5 |
| C=C(F)SC(C)[SiH2]C | 52.4 |